Easiest reactions found, calculated (gas phase, no zero-point energy; machine-learned potential, ±0.5 kcal/mol)

reaction, barrier, reaction energy (kcal/mol)
[O-]C1=C2C3=C[N+]32C1 -> O=C1C#CC=NC1 | 5.2 | -75.2
[O-]C1=C2C3=C[N+]32C1 -> C#CC1=NCC1=O | 13.7 | -83.9